Retro-[2+2] cycloaddition, calculated barrier (gas phase, no zero-point energy; closed-shell steps only)

(barrier; eV)
[SiH3]C1COO1>>C=O.O=C[SiH3]  0.92 ± 0.09
CC(=O)C1COO1>>C=O.CC(=O)C=O  1.05 ± 0.09
NC(=O)C1COO1>>C=O.NC(=O)C=O  1.06 ± 0.09
N#CCC1COO1>>C=O.N#CCC=O  1.08 ± 0.09
CC(=O)CC1COO1>>C=O.CC(=O)CC=O  1.09 ± 0.09
C=CC1COO1>>C=CC=O.C=O  1.10 ± 0.09
C#CC1COO1>>C#CC=O.C=O  1.11 ± 0.09
C=C(C)C1COO1>>C=C(C)C=O.C=O  1.11 ± 0.09
C#CCC1COO1>>C#CCC=O.C=O  1.13 ± 0.09
COC1COO1>>C=O.COC=O  1.13 ± 0.09
CC(C)(C)C1COO1>>C=O.CC(C)(C)C=O  1.15 ± 0.09
S=C1OC2(C#CCl)CN12>>ClC#CC1=NC1.O=C=S  1.52 ± 0.03
C[C@H]1CC[C@@]1(C)C(C)(C)F>>C=C(C)C(C)(C)F.C=CC  2.80 ± 0.09
CCC1(C)OC(CF)=C1C>>CC#CCF.CCC(C)=O  3.11 ± 0.03